Computed activation energies (electronic energies, gas phase; relative to separate molecules; ±2 kJ/mol)

**C#CC#N.c1cc[nH]c1**
* C#CC1=N[C@H]2C=C[C@@H]1N2, Ea = 147 kJ/mol
* C1=C=N[C@H]2NC=C[C@H]2C=1, Ea = 176 kJ/mol
* C1=C=N[C@H]2C=CN[C@H]2C=1, Ea = 185 kJ/mol
* C#CC(=N)C1C=CN=C1, Ea = 206 kJ/mol
* N#C/C=C/C1C=CN=C1, Ea = 207 kJ/mol
* C=C(C#N)C1C=CN=C1, Ea = 212 kJ/mol
* C#CC(=N)n1cccc1, Ea = 281 kJ/mol
* C#C/C=N/C1C=CN=C1, Ea = 288 kJ/mol

**C=CO.N#CCN**
* N=C(CN)CC=O, Ea = 96 kJ/mol
* CC(O)N=C=CN, Ea = 172 kJ/mol
* NC/C=N/CC=O, Ea = 184 kJ/mol
* C=COC(=N)CN, Ea = 209 kJ/mol
* NC=C=NCCO, Ea = 218 kJ/mol
* CC(O)NCC#N, Ea = 234 kJ/mol
* C[C@H](O)C1=N[C@@H]1N, Ea = 255 kJ/mol
* N=C(/C=C/O)CN, Ea = 365 kJ/mol

**C#CCC[N+](=C)C**
* C=C=CC[N+](=C)C, Ea = 72 kJ/mol
* C#CC=C.C=[NH+]C, Ea = 300 kJ/mol
* C=C1C=[N+](C)CC1, Ea = 301 kJ/mol